[3+2] cycloaddition, calculated reaction energy and barrier (gas phase, electronic energies; relative to separate molecules; closed-shell steps only)

reaction energy, barrier in kcal/mol
C=[O+][O-].O=C=CC1CC1 | O=C1OOCC1C1CC1 | -83.2 ± 0.4 | 3.4 ± 0.4
O=C=CC=O.O=[O+][O-] | O=CC1OOOC1=O | -57.8 ± 0.3 | 10.0 ± 0.4
C=CN(C)C.C=[N+](C)[O-] | CN1CCC(N(C)C)O1 | -28.7 ± 0.6 | 12.3 ± 0.6
O=C=CCc1ccccc1.O=[O+][O-] | O=C=CCC1=C[C@H]2OOO[C@H]2C=C1 | -23.1 ± 0.7 | 14.1 ± 0.7
C=CN(C)C.C=[N+]=[N-] | CN(C)C1CCN=N1 | -34.0 ± 0.6 | 17.6 ± 0.6
C=[N+](C)[O-].NC(=O)C=C=O | CN1COC(N)(C=C=O)O1 | -2.3 ± 0.7 | 23.4 ± 0.7
CP(C)C=C=O.[N-]=[N+]=N | CP(C)C1N=NNC1=O | -35.7 ± 0.6 | 24.6 ± 0.6
O=C=Cc1ccc([N+](=O)[O-])cc1.O=[N+]([O-])O | O=C1ON(O)OC1c1ccc([N+](=O)[O-])cc1 | -19.7 ± 1.1 | 34.8 ± 1.1
C=C=O.O=[N+]([O-])O | O=C1CON(O)O1 | -21.1 ± 0.6 | 36.5 ± 0.5
O=C=Cc1ccc([N+](=O)[O-])cc1.O=[N+]([O-])O | O=C=CC1=C[C@H]2ON(O)O[C@@]2([N+](=O)[O-])C=C1 | 24.4 ± 1.1 | 50.6 ± 1.1